Isomers, calculated energies in kcal/mol (gas phase, no zero-point energy; best shapes found; ±0.6 kcal/mol)

N=CC(N)(C[SiH3])C(=O)S  0
N=CN/C(C[SiH3])=C(\O)S  8
N[C@H]1N[C@@]1(C[SiH3])C(=O)S  13
N/C=[NH+]/C(C[SiH3])=C(/[O-])S  20

---

O=C1N[C@H]2NC=C[C@@H]1O2  0
O=C=NC1NC=CCO1  9
OC1=N[C@H]2NC=C[C@@H]1O2  12
OC1=NC=NC=CC1O  13
N=C/C=C\C(O)=N/C=O  17
O[C@@]12N[C@H]3N=C[C@@H]1[C@@H]2O3  32
N=C[C@@H]1[C@@H]2OC=N[C@@]21O  37

---

C[C@H]1CC(=C=O)C(=N)[C@@H](N)O1  0
CC(=O)CC(=C=O)C(=N)CN  3
CC1CC(C=O)=C(C=N)NO1  31
CC1CC(=C=O)/C(=C\N)NO1  44
C[C@H]1CC2=C(O)[C@]2(C=N)NO1  84

---

NC(C=O)CS  0
N[C@H]1CS[C@H]1O  3
N/C(=C/O)CS  7
O[C@H](S)[C@@H]1CN1  20